Calculated reactions, lowest barriers found (gas phase, no zero-point energy; relative to separate molecules; products apart, ions in contact; closed-shell steps only)

# C/C(=C/N)N=O.C1[SiH2]S1
1. C/C(CN)=N\O[SiH]1CS1; barrier 62 ± 3 kJ/mol, energy change -233 ± 3 kJ/mol

# CC#CC#CCC(=O)O
1. C=C=CC#CC.O=C=O; barrier 194 ± 2 kJ/mol, energy change -10 ± 2 kJ/mol
2. CC#CC#CC=C(O)O; barrier 282 ± 2 kJ/mol, energy change 62 ± 2 kJ/mol
3. CC#CC#CC.O=C=O; barrier 309 ± 2 kJ/mol, energy change -38 ± 2 kJ/mol
4. C=C=C=C=CCC(=O)O; barrier 338 ± 2 kJ/mol, energy change 40 ± 2 kJ/mol

# CC(C)(C)CC#C[Si](C)(C)C
1. CC(=C=[Si](C)C)CC(C)(C)C; barrier 416 ± 3 kJ/mol, energy change 151 ± 3 kJ/mol
2. CC(C)(C)C/C=C1/C[Si]1(C)C; barrier 419 ± 3 kJ/mol, energy change 105 ± 3 kJ/mol
3. CC1(C)CC(=C[Si](C)(C)C)C1; barrier 427 ± 3 kJ/mol, energy change 14 ± 3 kJ/mol
4. C.CC(C)=CC#C[Si](C)(C)C; barrier 447 ± 3 kJ/mol, energy change 70 ± 3 kJ/mol

# CN[C@H](C)[C@@H](F)OO
1. C/[NH+]=C(\C)C(O)F.[OH-]; barrier 225 ± 2 kJ/mol, energy change 113 ± 9 kJ/mol
2. C=CC(F)OO.CN; barrier 298 ± 2 kJ/mol, energy change 96 ± 2 kJ/mol

# CO/C=C(Cl)\N=C(/C)PN
1. C=C(/N=C(/Cl)COC)PN; barrier 178 ± 3 kJ/mol, energy change 8 ± 3 kJ/mol
2. CO/C=C(/Cl)N/C(C)=P/N; barrier 179 ± 3 kJ/mol, energy change 21 ± 3 kJ/mol

# C=C1OC(C)=C=C(O)C1C
1. C=C1OC(C)=CC(=O)C1C; barrier 93 ± 2 kJ/mol, energy change -207 ± 2 kJ/mol
2. C=C=O.CC#C/C(O)=C\C; barrier 133 ± 2 kJ/mol, energy change 37 ± 2 kJ/mol
3. C=C(CC)OC(C)=C=C=O; barrier 318 ± 2 kJ/mol, energy change -52 ± 2 kJ/mol